Calculated relative energies of isomers, kcal/mol (gas phase, no zero-point energy; best shapes found; machine-learned potential, ±0.5 kcal/mol)

| isomer | energy |
|---|---|
| N=C(C=O)C(N)=S | 0.0 |
| N=C1C(=O)SC1N | 4.6 |
| N=CC(=N)C(=O)S | 7.2 |
| N=CC(=N)C(O)=S | 14.0 |